Calculated reaction energies (gas phase, no zero-point energy; products apart; closed-shell steps only; from a machine-learned potential, ±0.6 kcal/mol)

Reactant: C[C@@H](F)[C@H]1CCC[C@@H]1C
Product: C/C=C1\CCCC1C.F
Reaction energy: 13.2 kcal/mol

Reactant: C[C@@H](F)[C@H]1CCC[C@@H]1C
Product: C=CF.CC1CCCC1
Reaction energy: 29.7 kcal/mol